Computed reactions, easiest found (gas phase, electronic energies; relative to separate molecules; products apart, ions in contact; closed-shell steps only; machine-learned potential)

CC/C(C)=C(\F)B(S)PC

| product | barrier (kcal/mol) | reaction energy (kcal/mol) | kind |
|---|---|---|---|
| CC[C@@H](C)[C@@]1(F)SB1PC | 49.4 ± 0.7 | 8.8 ± 0.7 |  |
| CC/C(C)=C\F.CPB=S | 54.2 ± 0.7 | 18.0 ± 0.7 |  |

* * *

CCN1[C@@H](C)[C@@H]1N

| product | barrier (kcal/mol) | reaction energy (kcal/mol) | kind |
|---|---|---|---|
| CCNC(C)C=N | 55.5 ± 0.5 | -12.0 ± 0.5 |  |
| CC/N=C(\C)CN | 59.8 ± 0.5 | -15.8 ± 0.5 |  |

* * *

CCC1=COCC(SN)=C1

| product | barrier (kcal/mol) | reaction energy (kcal/mol) | kind |
|---|---|---|---|
| C=C(/C=C(\C=O)CC)SN | 25.9 ± 0.7 | 3.9 ± 0.7 | ring opening |
| CCC1=CC(SN)=COC1 | 48.8 ± 0.7 | 0.5 ± 0.7 | [1,5] hydrogen shift |
| CCC1=CC(=S)COC1N | 52.6 ± 0.8 | -13.1 ± 0.7 | [1,5] shift of a group |
| CC[C@@H]1[C@H]2OC=C(SN)[C@@H]12 | 57.1 ± 0.7 | 13.4 ± 0.7 |  |
| CCC1=C[C@@H](SN)[C@@H]2O[C@H]12 | 74.9 ± 0.7 | 10.7 ± 0.7 |  |
| CCC1=COCC(=S=N)C1 | 78.2 ± 2.1 | 19.6 ± 0.7 | [1,4] hydrogen shift |
| CCC1=CC2(COC1)NS2 | 82.6 ± 0.7 | 9.2 ± 0.7 |  |

* * *

C/N=C/SSC.O=C1NC(O)S1

| product | barrier (kcal/mol) | reaction energy (kcal/mol) | kind |
|---|---|---|---|
| C/[NH+]=C/SSC.O=C([S-])/N=C/O | 29.3 ± 0.8 | 13.4 ± 0.9 |  |

* * *

CNNC(C)N(C)NC

| product | barrier (kcal/mol) | reaction energy (kcal/mol) | kind |
|---|---|---|---|
| CN.CNN(C)C(C)=N | 74.1 ± 0.6 | -18.5 ± 0.6 | loss of methylamine |
| C=N.CNN(C)C(C)N | 74.3 ± 0.6 | -6.3 ± 0.6 |  |

* * *

CCC1=N[C@@H](C)[C@@H](Br)O1

| product | barrier (kcal/mol) | reaction energy (kcal/mol) | kind |
|---|---|---|---|
| CC/C(Br)=N/C(C)C=O | 43.7 ± 0.6 | 11.7 ± 0.6 |  |
| CCC1=NC(C)(Br)CO1 | 53.7 ± 0.7 | -1.4 ± 0.6 |  |
| C=CC(Br)OC(=N)CC | 77.6 ± 0.7 | 18.6 ± 0.6 |  |
| CCC(=O)/N=C\C(C)Br | 80.3 ± 0.7 | 5.5 ± 0.6 |  |
| C/C=C1\N[C@@H](C)[C@@H](Br)O1 | 80.7 ± 0.6 | 14.5 ± 0.6 | [1,3] hydrogen shift |

* * *

CC(=C=N)C(C)S

| product | barrier (kcal/mol) | reaction energy (kcal/mol) | kind |
|---|---|---|---|
| CC(=C=[NH2+])C(C)[S-] | 38.3 ± 0.5 | 37.2 ± 0.5 | [1,5] hydrogen shift |
| C/C=C(/C)C#N.S | 42.5 ± 0.5 | -9.0 ± 0.5 | loss of hydrogen sulfide |
| CC#CN.CC=S | 43.5 ± 0.5 | 34.6 ± 0.5 |  |
| C[C@@H]1C(=N)S[C@@H]1C | 50.9 ± 0.5 | -18.3 ± 0.5 |  |
| C=CS.CC#CN | 63.4 ± 0.5 | 37.3 ± 0.5 |  |
| C[C@@H](S)[C@@]1(C)C=N1 | 65.2 ± 0.5 | 15.7 ± 0.5 |  |
| C[C@@H](S)[C@]1(C)C=N1 | 66.0 ± 0.5 | 15.5 ± 0.5 |  |

* * *

C=CC1=CNC1.ClCN1C=CS1

| product | barrier (kcal/mol) | reaction energy (kcal/mol) | kind |
|---|---|---|---|
| ClCN1S[C@@H]2[C@@H]3NCC3=CC[C@@H]21 | 22.7 ± 0.8 | -42.1 ± 0.8 | [4+2] cycloaddition |
| ClCN1S[C@@H]2CC=C3CN[C@H]3[C@@H]21 | 24.7 ± 0.9 | -41.3 ± 0.8 | [4+2] cycloaddition |
| ClCN1S[C@@H]2CC=C3CN[C@@H]3[C@@H]21 | 25.8 ± 0.9 | -43.6 ± 0.8 | [4+2] cycloaddition |
| C=C[C@@]1([C@H]2CSN2CCl)C=NC1 | 33.9 ± 0.9 | -27.0 ± 0.8 | addition |
| C/C=C1/CN[C@@H]1[C@H](Cl)N1C=CS1 | 51.8 ± 0.8 | -25.0 ± 0.8 | addition |

* * *

CCC1=CCN1N(C)C

| product | barrier (kcal/mol) | reaction energy (kcal/mol) | kind |
|---|---|---|---|
| C=C/C(CC)=N/N(C)C | 19.6 ± 0.6 | -19.5 ± 0.6 | ring opening |
| C=NC.CCC1=NCC1 | 41.6 ± 0.7 | -11.0 ± 0.6 |  |
| C=C/C(CC)=N\N(C)C | 43.9 ± 0.7 | -19.9 ± 0.6 | ring opening |
| CCC1=CC=N1.CNC | 59.4 ± 2.1 | 29.3 ± 0.6 | loss of dimethylamine |

* * *

CCC(C)C(Cl)(Cl)[Si](C)(C)C

| product | barrier (kcal/mol) | reaction energy (kcal/mol) | kind |
|---|---|---|---|
| CC[C@@H](C)[C@](C)(Cl)[Si](C)(C)Cl | 48.7 ± 0.8 | -32.3 ± 0.8 |  |
| CC/C(C)=C(\Cl)[Si](C)(C)C.Cl | 49.8 ± 0.8 | 12.9 ± 0.8 | loss of hydrogen chloride |
| CC[C@@H](Cl)[C@](C)(Cl)[Si](C)(C)C | 62.6 ± 0.8 | -2.9 ± 0.8 |  |
| C=CCC.C[Si](C)(C)C(Cl)Cl | 102.2 ± 0.8 | 25.8 ± 0.8 |  |

* * *

C[S+]=C=C([BH2-]C#COC1=NOS1)CN

| product | barrier (kcal/mol) | reaction energy (kcal/mol) | kind |
|---|---|---|---|
| C/[S+]=C\C1([BH2-]C#COC2=NOS2)CN1 | 57.2 ± 1.2 | 16.2 ± 1.0 |  |
| CC1=C(C(=C=S)CN)[BH2-][S+]2ON=C2O1 | 60.2 ± 1.0 | -61.7 ± 1.0 |  |

* * *

C=CC(Cl)C[O-]

| product | barrier (kcal/mol) | reaction energy (kcal/mol) | kind |
|---|---|---|---|
| C=CC1CO1.[Cl-] | 4.6 ± 0.4 | -15.7 ± 0.4 | loss of chloride |
| [CH-]=CC(Cl)CO | 17.2 ± 0.4 | 16.1 ± 0.4 | [1,5] hydrogen shift |
| C=CCC=O.[Cl-] | 19.3 ± 0.4 | -43.0 ± 0.4 | loss of chloride |
| C=C=CCO.[Cl-] | 19.4 ± 0.4 | -13.8 ± 0.4 | loss of chloride |
| ClC1[CH-]COC1 | 22.2 ± 0.4 | 20.5 ± 0.4 | ring closure (ring of 5) |
| [CH2-]/C=C(/Cl)CO | 35.2 ± 0.4 | 7.3 ± 0.5 | [1,3] hydrogen shift |